Calculated reaction energies (gas phase, no zero-point energy; machine-learned potential, ±0.019 eV)

{
 "reactant": "C#CC(Br)=C=C",
 "reactions_ev": [
  {
   "product": "C#CC#CCBr",
   "reaction_energy": -0.22,
   "type": "[1,3] shift of a group"
  }
 ]
}